[R]CC(N)=O ([1,3] hydrogen shift): calculated barriers against R (gas phase, electronic energies; lowest routes found; ±0.5 kcal/mol)

R = benzyl: NC(=O)CCc1ccccc1 → N=C(O)CCc1ccccc1

| R | barrier (kcal/mol) | reaction energy (kcal/mol) |
|---|---|---|
| trimethylsilyl | 45 | 11 |
| tert-butyl | 45 | 11 |
| isopropyl | 45 | 11 |
| H | 45 | 11 |
| dimethylphosphino | 45 | 12 |
| silyl | 45 | 11 |
| ethyl | 45 | 11 |
| cyclopropyl | 45 | 11 |
| methyl | 45 | 11 |
| 4-methylphenyl | 46 | 11 |
| phenyl | 46 | 11 |
| 4-chlorophenyl | 46 | 11 |
| 4-(trifluoromethyl)phenyl | 46 | 11 |
| 4-pyridyl | 46 | 11 |
| vinyl | 46 | 11 |
| propargyl | 46 | 12 |
| hydroxymethyl | 46 | 14 |
| 2-thienyl | 46 | 11 |
| chloromethyl | 46 | 12 |
| trifluoromethyl | 46 | 12 |
| 2-furyl | 46 | 12 |
| difluoromethyl | 47 | 12 |
| benzyl | 47 | 12 |
| 2-hydroxyethyl | 47 | 14 |
| fluoromethyl | 47 | 12 |
| carboxymethyl | 47 | 13 |
| aminomethyl | 47 | 13 |
| propynyl | 47 | 12 |
| formyl | 47 | 13 |
| mercapto | 47 | 12 |
| carboxy | 47 | 13 |
| methylthio | 47 | 12 |
| methoxycarbonyl | 47 | 13 |
| cyanomethyl | 47 | 13 |
| acetyl | 47 | 13 |
| ethynyl | 47 | 12 |
| 2-oxopropyl | 47 | 13 |
| oxiranyl | 47 | 13 |
| bromo | 47 | 12 |
| dimethylamino | 47 | 12 |
| amino | 47 | 12 |
| chloro | 47 | 12 |
| methoxymethyl | 47 | 13 |
| methoxy | 47 | 12 |
| acetoxy | 47 | 12 |
| isopropenyl | 48 | 11 |
| phenoxy | 48 | 12 |
| trifluoromethoxy | 48 | 12 |
| fluoro | 48 | 12 |
| cyano | 48 | 12 |
| nitro | 48 | 13 |
| hydroxy | 48 | 13 |
| acetamido | 49 | 12 |
| methylsulfinyl | 49 | 14 |
| dihydroxyboryl | 52 | 14 |